Easiest reactions found, calculated (gas phase, electronic energies; products apart; closed-shell steps only)

# Nc1ccc([C@@H]2CC[C@@H]2CCl)cc1

| product | reaction energy (kJ/mol) | barrier (kJ/mol) |
|---|---|---|
| NC1=CC/C(=C\C/C=C/CCl)C=C1 | 113 ± 4 | 289 ± 4 |

---

# COC(=O)[C@@H]1CC[C@H]1C(C)(C)C

| product | reaction energy (kJ/mol) | barrier (kJ/mol) |
|---|---|---|
| C=CC(=O)OC.C=CC(C)(C)C | 97 ± 2 | 267 ± 9 |
| CC/C(=C/C(C)(C)C)C(=O)OC | 2 ± 2 | 349 ± 9 |

---

# C#CC[C@@H]1CC[C@H]1N(C)C

| product | reaction energy (kJ/mol) | barrier (kJ/mol) |
|---|---|---|
| C#CCC=C.C=CN(C)C | 83 ± 3 | 275 ± 9 |
| C#CCC(=C)C(C)N(C)C | -7 ± 3 | 372 ± 9 |

---

# NC[C@@H]1CC[C@H]1c1cccs1

| product | reaction energy (kJ/mol) | barrier (kJ/mol) |
|---|---|---|
| C=CC(CCN)c1cccs1 | -3 ± 3 | 340 ± 9 |

---

# Clc1ccc(C2CCC2)cc1

| product | reaction energy (kJ/mol) | barrier (kJ/mol) |
|---|---|---|
| C=CCCc1ccc(Cl)cc1 | -13 ± 3 | 295 ± 3 |
| C=CC(C)c1ccc(Cl)cc1 | -15 ± 3 | 330 ± 9 |

---

# COC(=O)[C@@H]1CC[C@H]1CF

| product | reaction energy (kJ/mol) | barrier (kJ/mol) |
|---|---|---|
| C=C1CCC1C(=O)OC.F | 61 ± 3 | 284 ± 3 |
| CO/C(O)=C\CC/C=C\F | 112 ± 3 | 285 ± 3 |
| CO/C(O)=C1\CCC1CF | 132 ± 3 | 324 ± 3 |
| CO.O=C=C1CCC1CF | 195 ± 3 | 342 ± 3 |